Hydrogen transfer between molecules, calculated (gas phase, no zero-point energy; relative to separate molecules; products in contact; from a machine-learned potential)

(reaction energy; kJ/mol)
CNc1ncoc1Br.F/C(S)=C(/S)Br | C/[NH+]=C1\N=COC1Br.F/C(S)=C(/[S-])Br | +4 ± 4
C=CN(C)C.O=C1C=CC(=O)C(S)=C1 | CC=[N+](C)C.O=C1C=CC(=O)C([S-])=C1 | +2 ± 4
C=C(N)CO.C[S+]=C=C(N)[O-] | C/[S+]=C/C(N)=O.C=C([NH-])CO | -15 ± 9
O=C1C=CC(=O)C(CF)=C1.S | O=C1C=CC(=[OH+])C=C1CF.[SH-] | +123 ± 9
CC#CC1=CC(=O)C=CC1=O.CN(C)C | C=[N+](C)C.CC#Cc1cc(O)ccc1[O-] | +113 ± 9
CSC1=CC(=O)C=CC1=O.S | CSC1=CC(=O)C=CC1=[OH+].[SH-] | +152 ± 9